Calculated reaction path (electronic energies, gas phase; ±0.7 kcal/mol)

C=[N+]([O-])[O-].FCC1CCC1 → C=C1CCC1.C[N+](=O)[O-].[F-] (loss of fluoride)

21
reactant, positions in Å
C -1.9 -1.1 -0.5
F -2.0 -2.1 -1.5
C -0.5 -0.7 -0.3
C 0.6 -1.7 -0.1
C 1.5 -0.8 -0.9
C 0.3 -0.1 -1.5
H -2.6 -0.3 -0.7
H -2.3 -1.6 0.4
H -0.5 0.0 0.6
H 0.4 -2.6 -0.6
H 0.9 -1.9 1.0
H 2.3 -1.2 -1.5
H 2.0 -0.1 -0.2
H -0.0 -0.6 -2.4
H 0.3 1.0 -1.6
C -0.3 2.6 1.9
N 0.7 1.9 1.5
O 1.5 2.3 0.6
O 1.0 0.8 2.2
H -0.4 3.6 1.4
H -0.9 2.3 2.7

21
transition state, 34.5 kcal/mol above the reactant
C -2.1 -0.8 -0.4
F -2.6 -1.8 -1.5
C -0.7 -0.5 -0.4
C 0.4 -1.6 -0.2
C 1.3 -0.7 -1.1
C 0.1 0.0 -1.6
H -2.7 0.1 -0.6
H -2.4 -1.3 0.5
H -0.3 0.8 0.9
H 0.2 -2.6 -0.8
H 0.7 -1.9 0.8
H 2.0 -1.2 -1.8
H 2.0 -0.1 -0.5
H -0.2 -0.3 -2.6
H 0.2 1.1 -1.7
C -0.0 1.6 1.6
N 1.3 1.6 2.1
O 2.2 2.1 1.4
O 1.6 0.9 3.1
H -0.2 2.6 1.1
H -0.7 1.6 2.5

21
product, 3.0 kcal/mol relative to the reactant
C -0.6 -1.7 -0.2
F -2.6 0.2 -1.3
C 0.6 -1.1 -0.4
C 2.0 -1.4 0.1
C 2.5 -0.4 -1.0
C 1.0 0.1 -1.2
H -1.5 -1.3 -0.7
H -0.7 -2.6 0.4
H -2.4 1.0 -0.0
H 2.4 -2.4 0.1
H 2.2 -0.9 1.1
H 2.8 -1.0 -1.9
H 3.3 0.3 -0.8
H 0.6 0.2 -2.2
H 0.9 1.0 -0.6
C -2.3 1.7 0.9
N -1.2 1.3 1.8
O -0.1 1.8 1.5
O -1.4 0.5 2.7
H -2.2 2.7 0.6
H -3.2 1.6 1.5

Changing bonds at start, saddle and product (Å; atoms numbered as listed): C1-F2 1.40, 1.57, 3.01; C3-H9 1.09, 1.90, 3.65; H9-C16 2.94, 1.16, 1.16